Isomers, calculated energies in kJ/mol (gas phase, no zero-point energy; best shapes found; ±2 kJ/mol)

CCCOC(=O)NC < CNC(=O)CCCO < CNC1(O)CCCO1 < CN/C(O)=C/CCO
0, 24, 76, 119

CC1=NC/C(=N\O)N1C < C=C1NC/C(=N\O)N1C < C=C1NCC(N[O-])=[N+]1C < C=C=NC/C(=N\O)NC
0, 48, 117, 150

C=C/C=C1\CCN1 < C=CC#CCCN < CC=C=C=CCN
0, 33, 67

CC(C)(C)CC(=O)NCCCO < CC1(C)COC(NCCCO)C1 < CC(C)(C)/C=C(\O)NCCCO
0, 97, 109

OC1=NCCC1O < O=C1CCCN1O < OC12CCCN1O2 < OC1=CCCN1O
0, 88, 163, 182

CC(=O)NCc1ccc(C#N)cc1 < C/C(O)=N\Cc1ccc(C#N)cc1 < CC1=NC[C@@H]2C=CC(C#N)=C[C@H]2O1
0, 57, 157